Easiest reactions found, calculated (gas phase, electronic energies; relative to separate molecules; ±3 kJ/mol)

reaction, barrier, reaction energy (kJ/mol)
CBC.NC(=O)C1C=CCC1>>CB(C)[C@@H]1CCC[C@@H]1C(N)=O  14  -125